Calculated reaction energies (electronic energies, gas phase; relative to separate molecules; ±0.8 kcal/mol)

reactant: C#CN/C=C\C.C=C1CPC1C
product: C/C=C\N=C=CC[C@@H]1CP[C@H]1C
reaction energy: -39.1 kcal/mol

reactant: C#CN/C=C\C.C=C1CPC1C
product: C#C/N=C\[C@@H](C)[C@]1(C)CP[C@@H]1C
reaction energy: -26.7 kcal/mol